Isomers by computed energy, kJ/mol (gas phase, electronic energies; best shapes found)

isomer,energy
CC[C@]1(O[C@@H](C)O)C=NCC1,0
CC[C@]1(C=N)CCO[C@H](C)O1,13 ± 3
C=C[C@@](C=N)(CC)O[C@@H](C)O,70 ± 3

isomer,energy
CC1CC(=N)N(P)C1,0
CC(C)CN(P)C#N,61 ± 2
CCC(C)N=C=NP,71 ± 2
CC(C)CN=C=NP,76 ± 2
CC1(C)CN(P)[C]N1,127 ± 2
CC(C)CN([PH-])C#[NH+],242 ± 9